Computed reactions, easiest found (gas phase, electronic energies; reactants and products apart)

**C=C1OC1CC=O**
- O=CCC1CC1=O: barrier 125 ± 8 kJ/mol; ΔE -32 ± 1 kJ/mol
- C=CC(=C)OC=O: barrier 173 ± 1 kJ/mol; ΔE -121 ± 1 kJ/mol
- O=C1C[C@H]2C[C@@H]1O2: barrier 202 ± 1 kJ/mol; ΔE -74 ± 1 kJ/mol
- C=C(O)/C=C/C=O: barrier 209 ± 1 kJ/mol; ΔE -119 ± 1 kJ/mol
- C=COC(=C)C=O: barrier 218 ± 1 kJ/mol; ΔE -50 ± 1 kJ/mol
- C1O[C@H]2C[C@H]3[C-]1[O+]32: barrier 245 ± 1 kJ/mol; ΔE 243 ± 1 kJ/mol

**C[C@@]1(C(=O)OOCl)[C@@H](F)[C@H]1N**
- C[C@@H](C(=O)OOCl)[C@@H](F)C=N: barrier 154 ± 3 kJ/mol; ΔE -48 ± 3 kJ/mol

**N[C@H]1CCC[C@H]1ON=O**
- O=NN[C@H]1CCC[C@H]1O: barrier 166 ± 3 kJ/mol; ΔE -52 ± 3 kJ/mol
- N=O.NC1CCCC1=O: barrier 166 ± 3 kJ/mol; ΔE 30 ± 9 kJ/mol
- N.O=NOC1C=CCC1: barrier 291 ± 3 kJ/mol; ΔE 59 ± 3 kJ/mol
- CCCC(C=N)ON=O: barrier 414 ± 3 kJ/mol; ΔE 52 ± 3 kJ/mol
- N=CCCCCON=O: barrier 419 ± 3 kJ/mol; ΔE 57 ± 3 kJ/mol

**C[C@H]1C[C@]2(O)SSCC=C12**
- CC1CC(=O)/C1=C\C[SH]=S: barrier 136 ± 3 kJ/mol; ΔE 102 ± 3 kJ/mol
- CC1/C=C/CSSC(=O)C1: barrier 313 ± 3 kJ/mol; ΔE -49 ± 3 kJ/mol
- CC(C)C1=CCSSC1=O: barrier 338 ± 3 kJ/mol; ΔE -81 ± 3 kJ/mol

**COC(=S)OC(O)PC**
- COC(=O)S.CPC=O: barrier 76 ± 3 kJ/mol; ΔE 20 ± 3 kJ/mol
- C/P=C\O.COC(=O)S: barrier 136 ± 3 kJ/mol; ΔE 38 ± 3 kJ/mol
- COC(O)=S.CPC=O: barrier 160 ± 3 kJ/mol; ΔE 42 ± 3 kJ/mol
- COC(=S)O/C=P/C.O: barrier 276 ± 3 kJ/mol; ΔE 82 ± 3 kJ/mol

**CC1N=C1C=O.FC1(CCl)CN1**
- O=CN1CC1(F)CCl.[C-]#[N+]CC: barrier 203 ± 4 kJ/mol; ΔE -112 ± 4 kJ/mol